Lowest calculated barriers found (electronic energies, gas phase; products apart; machine-learned potential, ±0.7 kcal/mol)

product, barrier, reaction energy (kcal/mol)

Start: C=C(CCC)N(N)C(C)C
C=CC.CCC/C(C)=N/N	54.9	11.1